Computed activation energies (gas phase, electronic energies; relative to separate molecules; ±0.8 kcal/mol)

C1O[C:2](=[CH2:1])S1.SS[CH:4](Br)C=[O:3]>>SS/[C:4](Br)=C\[O:3][C:2]1([CH3:1])OCS1
broken C4–H5; formed C1–H5, C2–O3
Ea = 26.6 kcal/mol

C1O[C:2](=[CH2:1])S1.O=[CH:3]C(Br)SS>>O=[C:3]([C@H](Br)SS)[CH2:1][C@@H:2]1OCS1
broken C3–H4; formed C1–C3, C2–H4
Ea = 44.6 kcal/mol

C1O[C:2](=[CH2:1])S1.SS[CH:4](Br)C=[O:3]>>SS/[C:4](Br)=C/[O:3][CH2:1][CH:2]1OCS1
broken C4–H5; formed C1–O3, C2–H5
Ea = 49.7 kcal/mol